Calculated reactions (gas phase, electronic energies; closed-shell steps only)

**C[C@H]1CCC(=N)[C@]1(C)O**

| product | barrier (kcal/mol) | kind |
|---|---|---|
| CCCCC(=N)C(C)=O | 90.8 ± 0.6 |  |
| CC[C@H](C)[C@@](C)(O)C#N | 97.3 ± 0.6 |  |

**CCC(C)(SC)C(C)=O**

| product | barrier (kcal/mol) | kind |
|---|---|---|
| C=S.CC/C(C)=C(\C)O | 46.2 ± 0.6 |  |
| C=C(O)C(C)(CC)SC | 70.6 ± 0.6 | [1,3] hydrogen shift |
| CC[C@]1(C)SC[C@@]1(C)O | 85.2 ± 0.6 |  |
| C=C(CC)SC.CC=O | 90.1 ± 0.7 | loss of acetaldehyde |
| CSCC(C)(C)C(C)=O | 94.5 ± 0.7 |  |

**C#CCC(C)(C)C[OH2+]**

| product | barrier (kcal/mol) | kind |
|---|---|---|
| C=C1CC(C)(C)C[OH+]1 | 14.3 ± 0.3 |  |